Lowest calculated barriers found (gas phase, no zero-point energy; products apart; closed-shell steps only)

product, reaction energy, barrier (kJ/mol)

# NC(=O)[C@@H]1C[C@H]1Cl
N=C(O)[C@@H]1C[C@H]1Cl	53 ± 2	193 ± 2
C=C(Cl)/C=C(/N)O	48 ± 2	295 ± 2
N/C(O)=C1\CC1Cl	144 ± 2	296 ± 2
Cl.NC(=O)C1=CC1	188 ± 2	335 ± 2
Cl.NC(=O)C1C=C1	180 ± 2	335 ± 2


# NC(=O)[C@@H]1C[C@H]1C1CCC1
N=C(O)[C@@H]1C[C@H]1C1CCC1	56 ± 3	197 ± 3
C[C@@H](C1CCC1)[C@@H]1OC1=N	136 ± 3	305 ± 3
C/C(=C/C(N)=O)C1CCC1	-23 ± 3	310 ± 3
N.O=C=C1CC1C1CCC1	205 ± 3	346 ± 3


# FC(F)(F)OC1CC1
C=CCOC(F)(F)F	-26 ± 2	272 ± 2
C/C=C/OC(F)(F)F	-34 ± 2	298 ± 9
C=C(C)OC(F)(F)F	-44 ± 2	304 ± 9
FC1CC1.O=C(F)F	54 ± 2	330 ± 2
C1=CC1.OC(F)(F)F	170 ± 2	349 ± 2


# CC(C)C1CC1
C/C=C/C(C)C	-31 ± 1	300 ± 8
C=CCC(C)C	-23 ± 1	301 ± 8
CCC=C(C)C	-33 ± 1	330 ± 8


# CC(=O)C[C@@H]1C[C@@H]1CO
C=CC(CO)CC(C)=O	-19 ± 2	304 ± 2
C=C(CCO)CC(C)=O	-25 ± 2	304 ± 9
CC(=O)C/C(C)=C\CO	-33 ± 2	307 ± 9
CC(=O)C/C=C(/C)CO	-36 ± 2	309 ± 8
C=C(CO)CCC(C)=O	-23 ± 2	320 ± 9
C=C(C)O.OCC1C=C1	259 ± 2	339 ± 2


# C=C(C)[C@@H]1C[C@@H]1O
CC(C)=CCC=O	-78 ± 1	91 ± 1
C[C@@H]1C[C@H]1CC=O	-42 ± 1	331 ± 8
C=C(C)C1C=C1.O	150 ± 1	333 ± 1